Computed reactions, easiest found (gas phase, no zero-point energy; relative to separate molecules; closed-shell steps only)

reaction, reaction energy, barrier (kcal/mol)
C#CC(C)N1OS1.CC/C=N/CC -> C=C(CC/N=C/CC)C(C)N1OS1 | -34.8 ± 0.9 | 82.5 ± 2.2
CPC1(N)OC(=O)POC1=S -> CPC(=N)C(=S)OPC(=O)O | -0.6 ± 0.8 | 22.8 ± 0.8
CPC1(N)OC(=O)POC1=S -> C/P=C(/N)C(=S)OPC(=O)O | -4.1 ± 0.8 | 33.5 ± 0.8